Retro-[2+2] cycloaddition: 6 computed examples (electronic energies, gas phase; products apart; closed-shell steps only; machine-learned potential)

reaction energy, barrier in kJ/mol
C=C(C)C1(O)COC1=O | C=C(C)C(=C)O.O=C=O | -90 ± 2 | 169 ± 2
CCN1CC(=O)C1 | C=C=O.C=NCC | 63 ± 2 | 202 ± 9
CC1(C#CCl)CSC1=O | C=C(C)C#CCl.O=C=S | -8 ± 3 | 207 ± 3
N[C@H]1C=C(F)O[C@@]12CCO2 | C=C1OC(F)=CC1N.C=O | 77 ± 3 | 246 ± 3
C=C1NC(=O)C1(F)S | C=C=C(F)S.N=C=O | 111 ± 2 | 297 ± 3
CBC#C[C@]1(C)CC[C@@H]1N | C=C.CBC#C/C(C)=C\N | 61 ± 3 | 307 ± 3